Loss of hydrogen bromide: 6 computed examples (gas phase, electronic energies; products apart; closed-shell steps only; machine-learned potential, ±2 kJ/mol)

reaction energy, barrier in kJ/mol
CC[C@](C)(N)[C@H](S)Br>>Br.CCC(C)(N)C=S  76  155
C=C(C)C(Br)CCN>>Br.C=C(C)/C=C/CN  76  194
CP(C)CC(Br)CC(=O)O>>Br.CP(C)C/C=C/C(=O)O  73  208
CC(Br)CN>>Br.C/C=C/N  79  220
NC(=O)CC(Br)C(F)(F)F>>Br.NC(=O)/C=C/C(F)(F)F  83  266
C[C@H]1C[C@@]1([SiH3])Br>>Br.CC1C=C1[SiH3]  167  284